Calculated reactions (gas phase, electronic energies; relative to separate molecules; closed-shell steps only; from a machine-learned potential)

{"reactant": "CC(F)OC#N.S=C1NCCS1", "reactions_kcal_mol": [{"product": "CC(F)OC(=N)SC1=NCCS1", "barrier": 9, "error": 1, "type": "addition"}]}

---

{"reactant": "CC1OCN(C)CN1N", "reactions_kcal_mol": [{"product": "C=COCN(C)CNN", "barrier": 83, "error": 1}, {"product": "CC1=NCN(C)CO1.N", "barrier": 84, "error": 1, "type": "loss of ammonia"}, {"product": "C=NCOC(C)N(C)N", "barrier": 89, "error": 1}, {"product": "C=NCN(N)C(C)OC", "barrier": 118, "error": 1}]}

---

{"reactant": "Sc1ccon1", "reactions_kcal_mol": [{"product": "S=c1cco[nH]1", "barrier": 40, "error": 1, "type": "[1,3] hydrogen shift"}, {"product": "[O-]/C=C\\C1=N[SH+]1", "barrier": 45, "error": 1, "type": "[1,5] shift of a group"}, {"product": "O=CC1N=C1S", "barrier": 55, "error": 2, "type": "[1,3] shift of a group"}, {"product": "N=C(S)C=C=O", "barrier": 93, "error": 1}]}